Calculated reaction energies (gas phase, no zero-point energy; relative to separate molecules; products apart, ions in contact; closed-shell steps only; machine-learned potential)

CC(Br)C(=O)O.O=[N+]([O-])O
1. CC(Br)C(O)(O)O[N+](=O)[O-]; ΔE = 7 ± 3 kJ/mol
2. CC(Br)(ON(O)O)C(=O)O; ΔE = 11 ± 3 kJ/mol
3. C[C@H](Br)[C@@]1(O)OON(O)O1; ΔE = 262 ± 3 kJ/mol


C[C@H]1N[C@H]1Br.Clc1[nH+][c-]co1
1. CC1C(Br)[NH+]1C1[C-]=NC(Cl)O1; ΔE = 36 ± 3 kJ/mol


COC(Br)N(O)C=O
1. COC(O)N(Br)C=O; ΔE = -79 ± 2 kJ/mol
2. COC=O.O/N=C/Br; ΔE = 31 ± 2 kJ/mol
3. Br.CO/C=N\O.[C-]#[O+]; ΔE = 72 ± 2 kJ/mol
4. CO/C(Br)=N\C=O.O; ΔE = -89 ± 2 kJ/mol
5. COC(Br)N=C=O.O; ΔE = -143 ± 2 kJ/mol
6. COC(Br)NC(=O)O; ΔE = -247 ± 2 kJ/mol


CS/C(O)=C(\O)CS
1. CS[C@H](O)[C@@]1(O)CS1; ΔE = 3 ± 2 kJ/mol
2. CS.O=C=C(O)CS; ΔE = 123 ± 2 kJ/mol
3. C.O=C(CS)C(O)=S; ΔE = -6 ± 2 kJ/mol
4. CSC(O)C(=O)CS; ΔE = -28 ± 2 kJ/mol


CS(=O)(=O)CCBr.O=CO
1. C=S(=O)(CCBr)OC(O)O; ΔE = 199 ± 3 kJ/mol


CC([SiH3])Br
1. CC[SiH2]Br; ΔE = -150 ± 1 kJ/mol
2. Br.C=C[SiH3]; ΔE = 90 ± 1 kJ/mol
3. Br.CC=[SiH2]; ΔE = 165 ± 1 kJ/mol
4. [SiH3]CCBr; ΔE = 0 ± 1 kJ/mol
5. CC(=[SiH2])Br.[H][H]; ΔE = 231 ± 1 kJ/mol
6. BrC1C[SiH2]1.[H][H]; ΔE = 198 ± 1 kJ/mol


O=[O+][O-].SCCBr
1. O=[S+]CCBr.[O-]O; ΔE = -213 ± 9 kJ/mol
2. O=[O+]O.[S-]CCBr; ΔE = 8 ± 9 kJ/mol
3. [O-]OO.[SH+]=CCBr; ΔE = 38 ± 9 kJ/mol
4. OOOC(S)CBr; ΔE = -186 ± 2 kJ/mol


C=C1CC(F)N=C=C1P
1. C=C1CC(F)N=CC1=P; ΔE = -147 ± 3 kJ/mol
2. CC1=C([PH-])C#[N+]C(F)C1; ΔE = 44 ± 9 kJ/mol